Easiest reactions found, calculated (gas phase, no zero-point energy; products apart, ions in contact; from a machine-learned potential)

Reactions of CC(=O)CC(=O)/C=C\C(O)S(C)=O
- CC(=O)C/C(O)=C/C=C(/O)S(C)=O: reaction energy 0.26 ± 0.04 eV, Ea = 1.58 ± 0.04 eV  ([1,5] hydrogen shift)

Reactions of C#CCC(=O)/C=C/C(O)c1ccncc1
- C#CCC(=O)[C@@H]1C[C@]1(O)c1ccncc1: reaction energy 0.17 ± 0.05 eV, Ea = 2.37 ± 0.05 eV

Reactions of CC(C)(C)C(=O)/C=C/CO
- CC(C)(C)/C(O)=C/C1CO1: reaction energy 0.74 ± 0.02 eV, Ea = 2.21 ± 0.02 eV
- CC(C)(C)C(=O)CC1CO1: reaction energy 0.52 ± 0.02 eV, Ea = 2.91 ± 0.02 eV
- CC(C)(C)C(O)=C=CCO: reaction energy 1.07 ± 0.02 eV, Ea = 2.96 ± 0.02 eV  ([1,3] hydrogen shift)
- C=C(C)C.O=C=CCCO: reaction energy 1.24 ± 0.02 eV, Ea = 3.09 ± 0.02 eV

Reactions of O=C(/C=C/C(O)O)CF
- O.O=C/C=C/C(=O)CF: reaction energy 0.38 ± 0.03 eV, Ea = 2.06 ± 0.03 eV  (loss of water)
- OC(O)C1C=C(CF)O1: reaction energy 1.08 ± 0.03 eV, Ea = 2.32 ± 0.03 eV  (ring closure (ring of 4))
- O=C(CF)C[C@@H]1O[C@@H]1O: reaction energy 0.57 ± 0.03 eV, Ea = 3.03 ± 0.03 eV
- OC(/C=C/C(O)O)=C/F: reaction energy 0.45 ± 0.03 eV, Ea = 3.07 ± 0.03 eV  ([1,3] hydrogen shift)
- O=C1C[C@@H](C(O)O)[C@@H]1F: reaction energy 0.03 ± 0.03 eV, Ea = 3.38 ± 0.03 eV
- C=CC(=O)CF.O=CO: reaction energy 0.06 ± 0.03 eV, Ea = 3.54 ± 0.03 eV  (loss of formic acid)
- OC(O)=C/C=C(/O)CF: reaction energy 0.21 ± 0.03 eV, Ea = 4.04 ± 0.03 eV  ([1,5] hydrogen shift)

Reactions of O=C(/C=C/C(O)Cl)OC(F)(F)F
- Cl.O=C/C=C/C(=O)OC(F)(F)F: reaction energy 0.43 ± 0.04 eV, Ea = 1.50 ± 0.04 eV  (loss of hydrogen chloride)
- OC(=C=CC(O)Cl)OC(F)(F)F: reaction energy 1.75 ± 0.04 eV, Ea = 3.44 ± 0.04 eV  ([1,3] hydrogen shift)
- C=CC(=O)OC(F)(F)F.O=CCl: reaction energy 0.52 ± 0.04 eV, Ea = 4.02 ± 0.04 eV

Reactions of CP(C)C(O)/C=C/C(=O)Br
- CP(C)[C@@H](O)[C@H](Br)C=C=O: reaction energy 0.45 ± 0.03 eV, Ea = 1.55 ± 0.03 eV  ([1,3] shift of a group)
- CP(C)C(O)/C=C/C#[O+].[Br-]: reaction energy 1.67 ± 0.03 eV, Ea = 1.90 ± 0.03 eV  (dissociation)
- CP(C)C(C=O)CC(=O)Br: reaction energy -0.47 ± 0.03 eV, Ea = 1.96 ± 0.03 eV
- C=PC.O=C(Br)C/C=C\O: reaction energy 1.23 ± 0.03 eV, Ea = 2.07 ± 0.03 eV
- CP(C)C=C=CC(=O)Br.O: reaction energy 0.85 ± 0.03 eV, Ea = 3.20 ± 0.03 eV  (loss of water)
- CP(C)C(O)C=C=C(O)Br: reaction energy 1.63 ± 0.03 eV, Ea = 3.50 ± 0.03 eV  ([1,3] hydrogen shift)
- C=CC(=O)Br.CP(C)C=O: reaction energy 0.81 ± 0.03 eV, Ea = 4.10 ± 0.03 eV